Calculated relative energies of isomers, eV (gas phase, electronic energies; best shapes found; machine-learned potential)

CC(C)c1ccc(S)s1  0.00
CC(C)C1=C[C@@H]2S[C@@H]2S1  0.59 ± 0.03
CC(C)C=C=CC(=S)S  1.69 ± 0.03
CC(C)=C=CC=C(S)S  1.92 ± 0.03

---

[SiH3]C1=CC2C=CC=C2S1  0.00
C#CCc1ccc([SiH3])s1  0.33 ± 0.03
C#C/C=C1/C=CC([SiH3])S1  0.86 ± 0.03
C#CC1([SiH3])C=CC(=C)S1  1.16 ± 0.03

---

C/C=C(\C=O)C(C)O  0.00
CC(O)/C=C\CC=O  0.19 ± 0.01
C=C/C(=C/O)C(C)O  0.40 ± 0.01
C[C@@H](O)C1=CC[C@@H]1O  0.87 ± 0.01
C[C@@H](O)[C@@]12CC[C@@H]1O2  1.23 ± 0.01

---

CNC(=N)CC(C)N  0.00
CN[C@@]1(N)C[C@H](C)N1  0.81 ± 0.02
C[NH2+]/C([NH-])=C/C(C)N  2.20 ± 0.03

---

BC/C(=C/CC)C(=O)C=N  0.00
CC[C@@H]1[NH+]=CC(=O)[C@@]12[BH2-]C2  0.08 ± 0.03
BCC1C([O-])=C[NH+]=C1CC  0.09 ± 0.03

---

CCC1(C)CCCC1=N  0.00
CC[C@@]1(C)C[C@@H]2C[C@@]21N  1.47 ± 0.03
CC[C@@H](C)C[C@@H]1CC1=N  1.71 ± 0.03